Calculated reaction energies (electronic energies, gas phase; products apart; closed-shell steps only)

reaction, reaction energy (kcal/mol)
OCC[C@@H]1B(CO)[C@H]1Br >> OCC/C=C/B(Br)CO  -49.6 ± 0.6
OCC[C@@H]1B(CO)[C@H]1Br >> OC[BH-]1[OH+]C1C/C=C/Br  -5.6 ± 0.6
COC1=C[C@@H]2CC[C@H]1C2 >> C=C.COC1=CCC=C1  29.8 ± 0.4
COC1=C[C@@H]2CC[C@H]1C2 >> C=CC1CC=C(OC)C1  8.2 ± 0.4
Oc1ccccc1 >> O=C1C=CC=CC1  18.8 ± 0.3
Oc1ccccc1 >> OC1=C=CC=CC1  71.7 ± 0.3
Oc1ccccc1 >> OC1=CC=C=CC1  76.1 ± 0.3
Oc1ccccc1 >> O=C1C=CCC=C1  17.2 ± 0.3
C[C@@H]1NC[C@H](C)C(=O)N1 >> C[C@H]1N=C(O)[C@@H](C)CN1  8.0 ± 0.6
C[C@@H]1NC[C@H](C)C(=O)N1 >> C=CNCC(C)C(=N)O  24.3 ± 0.6
C[C@@H]1NC[C@H](C)C(=O)N1 >> C[C@H]1N=C([O-])[C@@H](C)C[NH2+]1  39.5 ± 0.6
C[C@@H]1NC[C@H](C)C(=O)N1 >> CC1=C([O-])NC(C)[NH2+]C1  52.6 ± 0.6
C[C@@H]1NC[C@H](C)C(=O)N1 >> C.CC1CNC=NC1=O  14.4 ± 0.6
C[C@@H]1NC[C@H](C)C(=O)N1 >> CCCNC(C)N=C=O  11.7 ± 0.6
O=CCC(O)S >> C=CO.O=CS  18.1 ± 0.4
O=CCC(O)S >> O.O=CCC=S  15.0 ± 0.4
O=CCC(O)S >> O[C@@H]1C[C@@H](O)S1  5.2 ± 0.4
O=CCC(O)S >> O=CCC=O.S  14.5 ± 0.4
O=CCC(O)S >> O[C@@H]1C[C@@H](S)O1  12.1 ± 0.4
O=CCC(O)S >> O/C=C\C(O)S  7.6 ± 0.4
O=CCC(O)S >> CC=O.OC=S  9.8 ± 0.4
C=C=C(CC)C(N)OC >> C=C/C(=C/N)CC.C=O  -3.8 ± 0.6
C=C=C(CC)C(N)OC >> CC#CCC.COC=N  8.3 ± 0.6
C=C=C(CC)C(N)OC >> C=C=C(C=N)CC.CO  12.7 ± 0.6
C=C=C(CC)C(N)OC >> C=C.CC#CC(N)OC  27.1 ± 0.6
C=C=C(CC)C(N)OC >> CCC1=CCNC1OC  -23.4 ± 0.6